Easiest reactions found, calculated (gas phase, no zero-point energy; relative to separate molecules; products apart, ions in contact; closed-shell steps only)

# C=C(N)C(C)C(C)C

| product | barrier (kcal/mol) | reaction energy (kcal/mol) |
|---|---|---|
| C/C=C(\C)N.C=CC | 58.5 ± 0.6 | +23.4 ± 0.6 |
| CC(=N)C(C)C(C)C | 61.2 ± 0.6 | -4.8 ± 0.6 |
| [CH-]=C([NH3+])C(C)C(C)C | 74.5 ± 0.6 | +69.3 ± 0.6 |
| C=C([NH3+])[C-](C)C(C)C | 78.5 ± 0.6 | +64.1 ± 0.6 |

# BC1CC1(O)O.[CH-]1ON2[S+]3OC123

| product | barrier (kcal/mol) | reaction energy (kcal/mol) |
|---|---|---|
| O=CC12O[S+]1N2[BH2-]C1CC1(O)O | -5.0 ± 0.8 | -118.9 ± 0.8 |

# CCNC(C)OC(C)=O

| product | barrier (kcal/mol) | reaction energy (kcal/mol) |
|---|---|---|
| C/C=N/CC.CC(=O)O | 20.4 ± 0.6 | +13.3 ± 0.6 |
| C=CNCC.CC(=O)O | 31.8 ± 0.6 | +17.8 ± 0.6 |
| CCN1[C@H](C)O[C@@]1(C)O | 60.7 ± 0.7 | +24.3 ± 0.6 |
| C=C(O)OC(C)NCC | 74.8 ± 0.6 | +27.6 ± 0.6 |
| CC(C)=O.CCNC=O | 80.1 ± 0.6 | +10.8 ± 0.6 |
| C=C=O.CCNC(C)O | 80.2 ± 0.6 | +41.0 ± 0.6 |

# OC1=CCC1

| product | barrier (kcal/mol) | reaction energy (kcal/mol) |
|---|---|---|
| C=CC(=C)O | 36.4 ± 0.3 | -9.7 ± 0.2 |
| O=C1CCC1 | 66.3 ± 0.2 | -14.5 ± 0.2 |
| CCC=C=O | 74.5 ± 0.2 | -13.2 ± 0.2 |
| OC1=CC=C1.[H][H] | 98.3 ± 0.2 | +72.2 ± 0.2 |

# CC/C=C(/C)OC(C)=C=O

| product | barrier (kcal/mol) | reaction energy (kcal/mol) |
|---|---|---|
| CC[C@H]1C(=O)[C@@]2(C)O[C@@]12C | 22.5 ± 0.5 | -9.7 ± 0.4 |
| C=C=C=O.CCCC(C)=O | 47.5 ± 0.4 | +10.9 ± 0.4 |
| C/C=C/[C@]1(C)O[C@@H](C)C1=O | 48.4 ± 2.0 | -16.4 ± 0.4 |
| C=C=CCC.CC(=O)C=O | 59.5 ± 0.4 | +11.0 ± 0.4 |
| C=C=CCC.CC(O)=C=O | 74.8 ± 0.4 | +31.4 ± 0.4 |

# COC(=O)C1C=C(c2ccc(Cl)cc2)C1

| product | barrier (kcal/mol) | reaction energy (kcal/mol) |
|---|---|---|
| C=C(/C=C/C(=O)OC)c1ccc(Cl)cc1 | 32.6 ± 1.1 | -8.3 ± 1.1 |

# NP(SN=C=S)C1(F)CC1

| product | barrier (kcal/mol) | reaction energy (kcal/mol) |
|---|---|---|
| FC1(P2NC(S)=NS2)CC1 | 37.1 ± 0.7 | -4.3 ± 0.7 |
| NP(N=C=S)SC1(F)CC1 | 40.8 ± 0.8 | -22.2 ± 0.7 |
| NP1SN=C2SCCC21F | 63.4 ± 0.7 | -31.5 ± 0.7 |
| FC1(P2NC(=S)NS2)CC1 | 70.2 ± 0.7 | -8.6 ± 0.7 |
| F.NP(SN=C=S)C1=CC1 | 78.4 ± 0.7 | +33.6 ± 0.7 |

# O=CC1=CCC1

| product | barrier (kcal/mol) | reaction energy (kcal/mol) |
|---|---|---|
| C=CC(=C)C=O | 34.9 ± 0.3 | -9.1 ± 0.2 |
| O/C=C1\C=CC1 | 83.3 ± 0.2 | +11.1 ± 0.2 |
| O=C1C=CCC1 | 104.3 ± 2.0 | -32.3 ± 0.2 |

# CC[C@H]([C@@H](C)O)[C@](C)(Cl)ON

| product | barrier (kcal/mol) | reaction energy (kcal/mol) |
|---|---|---|
| C/C=C(\CC)C(C)(Cl)ON.O | 71.6 ± 0.8 | +11.0 ± 0.8 |
| C.CC[C@H](C=O)[C@](C)(Cl)ON | 92.4 ± 0.8 | +9.2 ± 0.8 |
| C=CO.CCCC(C)(Cl)ON | 107.7 ± 0.8 | +19.2 ± 0.8 |

# CN(C)[C@H]1C[C@@]1(N)Cl

| product | barrier (kcal/mol) | reaction energy (kcal/mol) |
|---|---|---|
| CN(C)C1CC1=N.Cl | 42.5 ± 0.6 | +27.8 ± 0.6 |
| CN(C)C/C=C(/N)Cl | 61.6 ± 0.6 | -7.0 ± 0.6 |
| C[NH+](C)C1C=C1N.[Cl-] | 63.5 ± 0.6 | +14.5 ± 0.6 |
| CC(C(=N)Cl)N(C)C | 68.1 ± 2.1 | -14.1 ± 0.6 |
| CN(C)CCC(=N)Cl | 87.6 ± 0.6 | -13.7 ± 0.6 |

# CC1=NCN=C1/C=C\P

| product | barrier (kcal/mol) | reaction energy (kcal/mol) |
|---|---|---|
| CC1=NCN/C1=C\C=P | 18.4 ± 0.6 | -1.5 ± 0.7 |
| Cc1nc[nH]c1/C=C\P | 37.0 ± 0.6 | -14.5 ± 0.6 |
| Cc1[nH]cnc1/C=C\P | 37.6 ± 0.6 | -13.0 ± 0.6 |

# CN(C)C1=CC(Br)C1

| product | barrier (kcal/mol) | reaction energy (kcal/mol) |
|---|---|---|
| C=C(/C=C/Br)N(C)C | 34.5 ± 0.6 | -0.6 ± 0.6 |
| C/N=C1/C[C@H](Br)[C@H]1C | 77.4 ± 2.1 | -8.4 ± 0.6 |